Computed reactant, transition state and product (electronic energies, gas phase; ±1.2 kcal/mol)

CCOC1SS1 → CCOC(=S)S

Reactant (Å):
C -1.35 0.96 1.00
C -0.20 0.03 0.68
O -0.13 -0.09 -0.74
C 0.85 -0.96 -1.13
S 1.37 -0.86 -2.82
S 2.57 -0.37 -1.19
H -1.48 1.02 2.08
H -2.27 0.58 0.56
H -1.16 1.95 0.61
H -0.36 -0.96 1.12
H 0.75 0.43 1.05
H 0.76 -1.96 -0.72

Transition state (Å), 52.0 kcal/mol above it:
C -1.37 0.90 0.97
C -0.16 0.06 0.65
O 0.01 0.08 -0.77
C 1.04 -0.71 -1.25
S 0.78 -1.17 -2.93
S 2.67 -0.41 -0.61
H -1.54 0.91 2.04
H -2.26 0.49 0.48
H -1.23 1.92 0.63
H -0.29 -0.97 0.98
H 0.74 0.46 1.13
H 0.99 -1.77 -0.85

Product (Å), at -13.8 kcal/mol:
C -1.45 1.13 0.86
C -0.18 0.33 0.80
O -0.11 -0.24 -0.53
C 0.96 -0.95 -0.85
S 0.74 -1.50 -2.50
S 2.25 -1.27 0.10
H -1.54 1.58 1.85
H -2.32 0.49 0.70
H -1.45 1.91 0.11
H -0.16 -0.49 1.52
H 0.71 0.94 0.96
H 1.91 -2.15 -2.54

Bond lengths, start to saddle to product (Å; atoms in order): C4-H12 1.09, 1.13, 2.28; S5-S6 2.09, 3.09, 3.02; S5-H12 2.45, 2.18, 1.34